Calculated relative energies of isomers, kcal/mol (electronic energies, gas phase; best shapes found; machine-learned potential)

| isomer | energy |
|---|---|
| COS(=O)(=O)OCSC | 0.0 |
| COS1(=O)(O)CSCO1 | 41.9 ± 0.7 |
| CSCOS1(=O)(O)CO1 | 62.3 ± 0.6 |

---

| isomer | energy |
|---|---|
| ClC12OCN=S1S2 | 0.0 |
| C=[N+]([O-])SC(=S)Cl | 28.7 ± 0.5 |
| S=C(Cl)SN1CO1 | 33.8 ± 0.5 |
| [O-]C/N=[S+]/C(=S)Cl | 52.8 ± 2.1 |